[1,2] shift of a group, calculated (gas phase, electronic energies; closed-shell steps only; machine-learned potential)

(barrier, reaction energy; kcal/mol)
CCC(C)(Br)N=S>>CC/C(Br)=[N+](/C)[S-]  56.2 ± 2.1  -4.7 ± 2.1
COC(C)(P)CSC>>CO[PH2]=C(C)CSC  62.2 ± 0.6  12.3 ± 0.6
CCC1=CC([O-])(O)C=CC1=O>>CCC1=CC(=O)C(O)C=C1[O-]  13.8 ± 0.5  -2.8 ± 0.5
CC(=O)OOCc1ccc([N+](=O)[O-])cc1>>CC(=O)OOCc1ccc(ON=O)cc1  64.5 ± 1.1  1.6 ± 1.1
C[C@H]1C=N[C@H](C)P1CO>>C=P1(O)C(C)C=NC1C  68.4 ± 0.6  0.6 ± 0.6
CC1=NN(C=O)CO1>>CN1[C]OCN1C=O  85.8 ± 0.6  44.1 ± 0.6